Calculated reactions (gas phase, no zero-point energy; closed-shell steps only)

**BC(C)C(C)(C)C/C=C/CC**
* BCC.CC/C=C/C=C(C)C, activation energy 84.8 ± 0.8 kcal/mol

**COCBCc1ccco1**
* C=C=C/C=C\OBCOC, activation energy 36.9 ± 0.7 kcal/mol
* COCB1CC12C=CCO2, activation energy 75.2 ± 0.7 kcal/mol
* CO/C=[BH-]\CC1=CCC=[O+]1, activation energy 75.2 ± 0.7 kcal/mol  (hydrogen shift)
* C=C=CC(=O)CBCOC, activation energy 90.2 ± 0.7 kcal/mol
* COB(C)Cc1ccco1, activation energy 95.9 ± 0.7 kcal/mol

**CNC(=O)ON(C)C=O**
* C=NC=O.CNC(=O)O, activation energy 45.2 ± 0.6 kcal/mol
* CN(O)C=O.CN=C=O, activation energy 49.6 ± 0.6 kcal/mol
* CN=C=O.CNC(=O)O, activation energy 62.4 ± 2.1 kcal/mol
* CNC(=O)OC(=O)NC, activation energy 68.8 ± 0.6 kcal/mol
* CN1[C]O1.CNC(=O)O, activation energy 70.7 ± 0.7 kcal/mol
* CNC(=O)O/N=C/OC, activation energy 70.8 ± 0.6 kcal/mol  ([1,3] shift of a group)